Calculated reactions, lowest barriers found (gas phase, no zero-point energy; products apart, ions in contact; closed-shell steps only)

**CC/C(C)=C(\F)C(C)F**
1. C=C(CC)/C(F)=C/C.F; barrier 56.8 ± 0.7 kcal/mol, ΔE = 10.1 ± 0.6 kcal/mol
2. C=C/C(F)=C(\C)CC.F; barrier 57.1 ± 0.6 kcal/mol, ΔE = 11.0 ± 0.6 kcal/mol
3. C/C=C(C)\C(F)=C\C.F; barrier 69.0 ± 0.7 kcal/mol, ΔE = 10.5 ± 0.7 kcal/mol
4. CC/C(C)=C\C(C)(F)F; barrier 98.3 ± 0.7 kcal/mol, ΔE = -8.9 ± 0.6 kcal/mol
5. C[C@H](F)[C@H](F)C1(C)CC1; barrier 106.2 ± 0.6 kcal/mol, ΔE = 5.3 ± 0.6 kcal/mol

---

**C=N[C@H](N)[C@]1(F)C=N1**
1. N/C=N/CC1N=C1F; barrier 46.1 ± 2.1 kcal/mol, ΔE = -6.7 ± 0.6 kcal/mol
2. [C-]#[N+][C@H](F)[C@@H](N)N=C; barrier 47.3 ± 0.6 kcal/mol, ΔE = -14.7 ± 0.6 kcal/mol
3. N/C=N/CN1C=C1F; barrier 58.3 ± 0.6 kcal/mol, ΔE = 37.2 ± 0.6 kcal/mol
4. C=N[C@@H]1N[C@@H]2N[C@@]21F; barrier 61.5 ± 0.6 kcal/mol, ΔE = 7.5 ± 0.6 kcal/mol
5. C=N.N=CC1(F)C=N1; barrier 62.7 ± 0.6 kcal/mol, ΔE = 20.0 ± 0.6 kcal/mol

---

**C[C@H]1C[C@H](Cl)N[C@@H](SCN)O1**
1. C[C@H]1CC=N[C@@H](SCN)O1.Cl; barrier 27.4 ± 0.8 kcal/mol, ΔE = 20.6 ± 0.8 kcal/mol
2. CC1CC[NH+]=C(SCN)O1.[Cl-]; barrier 47.1 ± 0.8 kcal/mol, ΔE = 0.6 ± 0.8 kcal/mol
3. CN.C[C@H]1C[C@H](Cl)NC(=S)O1; barrier 73.8 ± 0.8 kcal/mol, ΔE = 5.9 ± 0.8 kcal/mol
4. C/C=C/[C@H](Cl)N[C@H](O)SCN; barrier 81.9 ± 0.8 kcal/mol, ΔE = 18.7 ± 0.8 kcal/mol

---

**C/[O+]=C(/O)CCc1ccccc1**
1. C[OH+]C(=O)CCc1ccccc1; barrier 49.6 ± 0.5 kcal/mol, ΔE = 12.2 ± 0.5 kcal/mol
2. CO.[O+]#CCCc1ccccc1; barrier 50.7 ± 0.5 kcal/mol, ΔE = 20.6 ± 0.5 kcal/mol

---

**COC(=O)CCC=N**
1. COC1=CCC(N)O1; barrier 45.5 ± 0.6 kcal/mol, ΔE = 17.4 ± 0.6 kcal/mol
2. CO.O=C1CCC=N1; barrier 65.1 ± 0.6 kcal/mol, ΔE = 17.1 ± 0.6 kcal/mol
3. COC1(O)CC=CN1; barrier 67.5 ± 0.6 kcal/mol, ΔE = 13.4 ± 0.6 kcal/mol
4. COC1(O)CCC=N1; barrier 67.9 ± 0.6 kcal/mol, ΔE = 7.5 ± 0.6 kcal/mol
5. CO/C(O)=C/CC=N; barrier 79.2 ± 0.6 kcal/mol, ΔE = 26.4 ± 0.6 kcal/mol

---

**C[C@H]1C[Si@@H]1N**
1. C=C[SiH](C)N; barrier 64.7 ± 0.4 kcal/mol, ΔE = -21.1 ± 0.4 kcal/mol
2. CCC[SiH]=N; barrier 65.8 ± 0.4 kcal/mol, ΔE = 8.0 ± 0.3 kcal/mol

---

**C=C(CC)C(=O)NCC**
1. C=C.C=C(CC)C(=N)O; barrier 64.8 ± 0.6 kcal/mol, ΔE = 33.0 ± 0.6 kcal/mol
2. CCN1C(=O)C1(C)CC; barrier 67.5 ± 0.6 kcal/mol, ΔE = 30.1 ± 0.6 kcal/mol
3. C=CCC.CCN=C=O; barrier 80.8 ± 0.7 kcal/mol, ΔE = 20.6 ± 0.6 kcal/mol
4. C.C=NC(=O)C(=C)CC; barrier 106.0 ± 0.6 kcal/mol, ΔE = 29.2 ± 0.6 kcal/mol

---

**C=C(O)/C(CS)=C(/C)O**
1. CC(=O)/C(CS)=C(\C)O; barrier 17.6 ± 0.6 kcal/mol, ΔE = -9.9 ± 0.6 kcal/mol
2. C/C(O)=C1\CSC1(C)O; barrier 36.5 ± 0.7 kcal/mol, ΔE = 2.2 ± 0.6 kcal/mol
3. CC(=O)/C(CS)=C(/C)O; barrier 48.5 ± 0.6 kcal/mol, ΔE = -19.2 ± 0.6 kcal/mol
4. C=C(O)C(=C)C(=C)O.S; barrier 56.2 ± 0.7 kcal/mol, ΔE = 25.8 ± 0.6 kcal/mol
5. C=C(O)[C@]1([C@@H](C)O)CS1; barrier 62.7 ± 2.1 kcal/mol, ΔE = 3.4 ± 0.6 kcal/mol